Computed reactions and their energies (gas phase, electronic energies; reactants and products apart; closed-shell steps only; from a machine-learned potential, ±3 kJ/mol)

product, reaction energy (kJ/mol)

From O=C1C=CC(=O)O1.[N-]=[N+]=N
O=C1OC(=O)[C@@H]2N=NN[C@H]12	-74  ([3+2] cycloaddition)
O=C1C=CC2(NN=NO2)O1	+51  ([3+2] cycloaddition)
[N-]=[N+]=NC1(O)C=CC(=O)O1	-12  (addition)
[N-]=[N+]=NC1CC(=O)OC1=O	-61  (addition)
N#N.O=C1OC(=O)[C@@H]2N[C@H]12	-205

From C#[N+][O-].COCC1=CC(=O)OC1=O
COC[C@@]12ON=C[C@@H]1C(=O)OC2=O	-168  ([3+2] cycloaddition)
COCC1=CC2(OC=NO2)OC1=O	-116  ([3+2] cycloaddition)
COC/C1=C/C(=O)O/N=C\OC1=O	-42
C#N.COCC1=CC2(OO2)OC1=O	+114
[CH]N(OC)OCC1=CC(=O)OC1=O	+195

From O=C1C=C([SiH3])C(=O)O1.S
O=C=C([SiH3])C(S)C(=O)O	+2
O=C(O)/C=C(/[SiH3])C(=O)S	-8
O=C1OC(=O)[C@@H](S)[C@@H]1[SiH3]	-67  (addition)
O=C1CC([SiH3])(S)C(=O)O1	-67  (addition)
O=C(S)/C=C(/[SiH3])C(=O)O	-7
O=C1OC(O)=C([SiH3])C1S	-1  (addition)

From CCCC(=S)C(C)(Br)CO
Br.CCCC(=S)/C(C)=C\O	+32  (loss of hydrogen bromide)
Br.C=C(CO)C(=S)CCC	+86  (loss of hydrogen bromide)
CCC[C@@H]1SOC[C@@]1(C)Br	+24
C=O.CCCC(=S)C(C)Br	+91  (loss of formaldehyde)
CC1(Br)COC1=S.CCC	+89

From C[C@@](Cl)(CF)[C@@H]1C[C@@H]1O
CC(Cl)(CF)C/C=C/O	-48
C=C(CO)C(C)(Cl)CF	-16
C[C@H](C=O)[C@](C)(Cl)CF	-73
CC(Cl)(CF)CCC=O	-76
C/C(=C/O)C(C)(Cl)CF	-35

From C/N=N\C1CC=C(N)S1
C=C[C-](N)/[S+]=C\N=N/C	+193  (ring opening)
C=N/N=C/C/C=C(/N)S	+6